Calculated barriers (gas phase, electronic energies; relative to separate molecules; closed-shell steps only; machine-learned potential)

Start: C=N[C@@]1(F)[C@H]2NC(=S)[C@]21O

| product | barrier (kcal/mol) |
|---|---|
| C=NC1(F)C=[NH+]C([S-])=C1O | 15.1 ± 2.1 |
| C=NC(F)(C=N)C(O)=C=S | 24.5 ± 0.7 |
| OC1=C([S-])[NH+]2CN=C(F)C12 | 25.8 ± 2.1 |
| C/N=C(\F)C1NC(=S)C1=O | 29.6 ± 0.7 |
| O[C@]12C=[NH+][C@@]1([S-])CN=C2F | 34.9 ± 0.8 |
| O[C@@]12C3=N[C@@H]1[C@]2(F)NCS3 | 41.7 ± 0.8 |

Start: C/C(Cl)=N/CC(C)(C)O

| product | barrier (kcal/mol) |
|---|---|
| C=NC(C)Cl.CC(C)=O | 55.8 ± 0.6 |
| CC1(C)CNC(C)(Cl)O1 | 58.9 ± 0.6 |
| CC1=NCC(C)(O)C1.Cl | 61.4 ± 0.7 |
| CC(C)=C/N=C(/C)Cl.O | 67.3 ± 0.6 |
| C=C(C)C/N=C(/C)Cl.O | 71.0 ± 0.6 |
| C=C(Cl)NCC(C)(C)O | 72.9 ± 0.6 |

Start: C=C=C(C)C(C)OC

| product | barrier (kcal/mol) |
|---|---|
| C=C/C(C)=C/C.C=O | 46.6 ± 0.3 |
| C=C/C(C)=C\C.C=O | 47.7 ± 0.3 |
| C=COC.CC#CC | 61.1 ± 0.3 |
| C#C/C(C)=C\C.CO | 72.9 ± 0.4 |
| COC1CC(C)=C1C | 94.9 ± 0.5 |

Start: COC(Br)=C=S.N#CB1CO1

| product | barrier (kcal/mol) |
|---|---|
| COC(=C=S)COB(Br)C#N | 33.5 ± 2.1 |

Start: C=C(C)C(Cl)=C(S)S

| product | barrier (kcal/mol) |
|---|---|
| CC(C)=C(Cl)C(=S)S | 20.7 ± 0.6 |
| C=C(C)/C(Cl)=C(\[S-])[SH2+] | 43.4 ± 0.6 |
| C=C(C)/C(Cl)=C(/[S-])[SH2+] | 44.9 ± 0.6 |
| C=C(C)C(S)=C=S.Cl | 55.4 ± 0.6 |

Start: C1=CC2=C(NO1)NO2

| product | barrier (kcal/mol) |
|---|---|
| N=c1[nH]occc1=O | 12.6 ± 2.1 |
| C1=C2ONC2=NOC1 | 34.0 ± 0.6 |

Start: CC(=S)C#CCl.NC(=S)/C=C/Cl

| product | barrier (kcal/mol) |
|---|---|
| CC1=C=C(Cl)C(N)(/C=C/Cl)SS1 | 12.7 ± 0.8 |
| N/C(S)=C/C(Cl)CC(=S)C#CCl | 39.4 ± 0.8 |

Start: CC[C@]1(Cl)C[C@H](C)C1

| product | barrier (kcal/mol) |
|---|---|
| CCC1=CC(C)C1.Cl | 52.9 ± 0.6 |
| C=C(Cl)CC.C=CC | 67.0 ± 2.1 |